Ring closure (ring of 6), calculated (electronic energies, gas phase; closed-shell steps only; ±0.6 kcal/mol)

(barrier, reaction energy; kcal/mol)
C=C/N=C(/C=C)C(C)=O>>C=CC1=C(C)OCC=N1  26.1  -4.7
C=C(O)/C(C)=N\C#N>>CC1=C(O)CN=C=N1  52.9  35.1
O=CC#CC#CF>>FC1=C=C=C=CO1  53.5  27.6
CC(CCN)/C(O)=C/S>>C[C@@H]1CC[NH2+][C@H](S)[C-]1O  65.3  58.8